Easiest reactions found, calculated (electronic energies, gas phase; relative to separate molecules; products apart, ions in contact; from a machine-learned potential, ±0.8 kcal/mol)

Reactions of CN.C[Si](C)(C)CS(=O)(=O)Cl

| product | barrier (kcal/mol) | reaction energy (kcal/mol) |
|---|---|---|
| C[NH2+]S(=O)([O-])=C[Si](C)(C)C.Cl | 29.8 | 21.9 |
| CNS(=O)(O)(Cl)C[Si](C)(C)C | 47.1 | 37.1 |
| C=[NH2+].C[Si](C)(C)C[SH](=O)=O.[Cl-] | 50.2 | 7.8 |